Computed reactant, transition state and product (gas phase, electronic energies; machine-learned potential, ±0.4 kcal/mol)

C=C[C@@]1(C(=C)O)C[C@H]1C → C[C@@H]1C[C@@]12C(=O)C[C@@H]2C

21
reactant, positions in Å
C 1.788 -1.692 -0.308
C 0.701 -1.043 -0.729
C -0.168 -0.180 0.119
C -1.544 -0.737 0.270
C -2.678 -0.136 -0.088
O -1.592 -1.982 0.835
C 0.420 0.520 1.324
C 0.014 1.316 0.115
C 1.062 1.964 -0.748
H 2.356 -2.322 -0.976
H 2.142 -1.597 0.711
H 0.371 -1.173 -1.755
H -3.627 -0.625 0.067
H -2.659 0.843 -0.538
H -0.692 -2.314 0.909
H 1.480 0.407 1.503
H -0.197 0.578 2.208
H -0.904 1.878 0.222
H 1.956 1.345 -0.810
H 1.348 2.930 -0.335
H 0.694 2.126 -1.761

21
transition state, 48.4 kcal/mol above the reactant
C 1.102 -2.131 -0.113
C 0.668 -0.902 -0.685
C -0.047 -0.016 0.186
C -1.367 -0.877 0.326
C -2.433 -0.406 -0.390
O -1.284 -1.920 1.033
C 0.490 0.679 1.395
C -0.016 1.470 0.202
C 0.961 2.207 -0.673
H 1.465 -2.893 -0.791
H 1.720 -2.010 0.778
H 0.565 -0.775 -1.757
H -3.404 -0.861 -0.263
H -2.352 0.517 -0.939
H 0.078 -2.428 0.428
H 1.560 0.649 1.557
H -0.117 0.657 2.287
H -0.970 1.958 0.352
H 1.903 1.662 -0.743
H 1.175 3.196 -0.268
H 0.572 2.334 -1.684

21
product, -12.4 kcal/mol relative to the reactant
C 1.036 -1.739 -0.692
C -0.063 -0.707 -0.841
C -0.407 0.098 0.422
C -1.785 -0.472 0.440
C -1.515 -1.278 -0.835
O -2.732 -0.345 1.167
C 0.430 0.407 1.637
C -0.050 1.522 0.771
C 0.922 2.248 -0.116
H 1.093 -2.378 -1.573
H 2.010 -1.266 -0.556
H 0.125 -0.066 -1.703
H -1.583 -2.357 -0.691
H -2.144 -0.985 -1.673
H 0.847 -2.371 0.177
H 1.476 0.140 1.576
H -0.044 0.251 2.595
H -0.874 2.103 1.162
H 1.704 1.572 -0.464
H 1.401 3.064 0.423
H 0.425 2.666 -0.992

Bond lengths, start to saddle to product (Å; atoms in order): O6–H15 0.96, 1.58, 4.23; C1–H15 2.83, 1.19, 1.09; C2–C5 3.56, 3.15, 1.56